Lowest calculated barriers found (gas phase, electronic energies; relative to separate molecules; products apart, ions in contact; closed-shell steps only)

product, barrier, reaction energy (kJ/mol)

**C=CSC#C/C=C/O**
C#C.O/C=C/C=C=S	245 ± 2	112 ± 2
CC1SC1=C=C=CO	264 ± 2	45 ± 2
C=CC(O)C=C=C=S	284 ± 2	11 ± 2
C=CSC=C=CC=O	317 ± 2	-24 ± 2

**CC(Cl)(C#N)NCO**
C/C(C#N)=N/CO.Cl	116 ± 2	51 ± 2
C=O.CC(N)(Cl)C#N	214 ± 2	69 ± 2
C=NC(C)(Cl)C#N.O	229 ± 2	60 ± 2
CC1(Cl)NCOC1=N	276 ± 2	-34 ± 2

**C#CC(=S)N=C.C#CSNC**
C=NC1=C=CC=C(SNC)S1	78 ± 3	-190 ± 3

**CB/C(=C/C)C(=O)Br**
Br.C=CC(BC)=C=O	130 ± 2	73 ± 3
C=C/C(BC)=C(\O)Br	157 ± 2	73 ± 2
CBC1=C(Br)OC1C	199 ± 2	103 ± 2
C/C=C1/B(C)OC1Br	249 ± 3	-74 ± 2
CBC1=C(Br)OCC1	266 ± 9	33 ± 2

**CCC(O)=S.O=c1oooc1=O**
CCC(=O)SC1(O)OOOC1=O	1 ± 4	-55 ± 4
CCC(=S)OC1(O)OOOC1=O	177 ± 4	-14 ± 4

**C[C@H]([SiH3])[C@](S)(Cl)NS**
CC([SiH3])C(=S)NS.Cl	52 ± 2	-2 ± 2
CC([SiH3])/C(S)=[NH+]\[S-].Cl	73 ± 2	50 ± 2
C[C@H]([SiH3])[C@]([S-])(Cl)[NH2+]S	144 ± 2	99 ± 2

**C/C(N)=C(\C)P.CC=C=C1N=CC1=O**
CC(=[NH2+])C(C)=P.CC=C=C1[N-]CC1=O	101 ± 9	83 ± 9
CC(=N)[C@](C)(P)[C@H](C)/C=C1/N=CC1=O	104 ± 4	-153 ± 4

**CCC/C(=N/OC)C(C)(C)C**
C=C.C=C(NOC)C(C)(C)C	264 ± 3	154 ± 3
CCC/C(=N/CO)C(C)(C)C	354 ± 9	-116 ± 3